Calculated reactions, lowest barriers found (electronic energies, gas phase; reactants and products apart; closed-shell steps only)

Reactions of C=CCCC(=[OH+])O[B-](F)(F)F
1. CC1CCC(=O)O1.FB(F)F; Ea = 51.7 ± 0.8 kcal/mol, ΔE 3.6 ± 0.8 kcal/mol
2. CC(F)CCC(=O)OB(F)F; Ea = 52.0 ± 0.8 kcal/mol, ΔE 8.3 ± 0.8 kcal/mol
3. CC1CCC(O[B-](F)(F)F)=[O+]1; Ea = 54.0 ± 0.8 kcal/mol, ΔE -7.5 ± 0.8 kcal/mol
4. C=C.C=CC(=[OH+])O[B-](F)(F)F; Ea = 65.9 ± 0.8 kcal/mol, ΔE 26.0 ± 0.8 kcal/mol  (loss of ethylene)
5. CC1CC=C(O)[O+]1[B-](F)(F)F; Ea = 67.0 ± 0.8 kcal/mol, ΔE 15.9 ± 0.8 kcal/mol
6. C=CC/C=C(/O)[OH+][B-](F)(F)F; Ea = 80.4 ± 0.8 kcal/mol, ΔE 34.9 ± 0.8 kcal/mol  ([1,3] hydrogen shift)

---

Reactions of C/C=C1/C[C@@H](Cl)C[C@]1(C)ON
1. CCC1=C(C)CC(Cl)C1.N=O; Ea = 47.3 ± 0.8 kcal/mol, ΔE 23.6 ± 0.8 kcal/mol
2. C/C=C1/C=CCC1(C)ON.Cl; Ea = 54.9 ± 0.8 kcal/mol, ΔE 12.9 ± 0.8 kcal/mol  (loss of hydrogen chloride)

---

Reactions of C=C[C@@H](OC)[C@H](P)NC
1. C/C=C/C(P)NC.C=O; Ea = 47.9 ± 0.6 kcal/mol, ΔE 7.9 ± 0.6 kcal/mol  (loss of formaldehyde)
2. C/C=C/OC.C/N=C/P; Ea = 50.8 ± 0.7 kcal/mol, ΔE 13.6 ± 0.6 kcal/mol
3. C=CC(/C=N/C)OC.P; Ea = 54.3 ± 0.7 kcal/mol, ΔE 16.5 ± 0.6 kcal/mol
4. CO[C@@H]1[C@@H](C)N(C)[C@H]1P; Ea = 67.3 ± 0.6 kcal/mol, ΔE -1.2 ± 0.6 kcal/mol
5. CN[C@H]1PCC[C@H]1OC; Ea = 78.3 ± 0.7 kcal/mol, ΔE -22.8 ± 0.6 kcal/mol
6. C/N=C\P.C=CCOC; Ea = 104.0 ± 0.6 kcal/mol, ΔE 20.6 ± 0.6 kcal/mol

---

Reactions of CC(S)C(=O)CCl
1. C[C@@H]1S[C@@]1(O)CCl; Ea = 38.7 ± 0.5 kcal/mol, ΔE 6.0 ± 0.5 kcal/mol
2. CC(S)/C(O)=C\Cl; Ea = 66.8 ± 0.5 kcal/mol, ΔE 9.7 ± 0.5 kcal/mol  ([1,3] hydrogen shift)
3. CC1SC1=O.CCl; Ea = 69.6 ± 0.5 kcal/mol, ΔE 23.7 ± 0.5 kcal/mol  (loss of chloromethane)
4. C/C(S)=C(\O)CCl; Ea = 71.4 ± 0.5 kcal/mol, ΔE 7.3 ± 0.5 kcal/mol  ([1,3] hydrogen shift)
5. CC=S.O=CCCl; Ea = 76.5 ± 2.1 kcal/mol, ΔE 29.0 ± 0.5 kcal/mol

---

Reactions of C/C=C(\CN)C(C)SNC
1. C/C=C(\CC)CN.CN=S; Ea = 51.0 ± 0.7 kcal/mol, ΔE 35.4 ± 2.1 kcal/mol
2. C=CC(=C)C(C)SNC.N; Ea = 56.4 ± 0.7 kcal/mol, ΔE 14.6 ± 0.7 kcal/mol  (loss of ammonia)
3. CC[C@@]1(CN)CNS[C@H]1C; Ea = 98.9 ± 0.7 kcal/mol, ΔE -15.9 ± 0.7 kcal/mol

---

Reactions of CSN[SiH3].S=C=C1SC1=S
1. CSN[SiH2]SC(S)=C=C=S; Ea = 13.9 ± 0.7 kcal/mol, ΔE -51.0 ± 0.7 kcal/mol

---

Reactions of CC/C(PC)=C(/C)CN
1. CC[C@@H]1P(C)[C@]1(C)CN; Ea = 52.6 ± 2.1 kcal/mol, ΔE -3.3 ± 0.6 kcal/mol
2. C=C(C)/C(=C\C)PC.N; Ea = 59.0 ± 0.6 kcal/mol, ΔE 10.2 ± 0.6 kcal/mol  (loss of ammonia)
3. C=C(C)/C(CC)=P/C.N; Ea = 64.2 ± 0.6 kcal/mol, ΔE 10.5 ± 0.6 kcal/mol  (loss of ammonia)
4. C.C=C(CN)C(=P)CC; Ea = 74.0 ± 0.6 kcal/mol, ΔE 20.3 ± 0.6 kcal/mol  (loss of methane)
5. CC[C@@H](PC)[C@@]1(C)CN1; Ea = 77.8 ± 0.6 kcal/mol, ΔE 9.3 ± 0.6 kcal/mol
6. C.CCC(=P)/C(C)=C\N; Ea = 90.3 ± 0.6 kcal/mol, ΔE 12.1 ± 0.6 kcal/mol  (loss of methane)

---

Reactions of N/N=C1\NNCS1
1. C=NN/C(S)=N\N; Ea = 43.8 ± 0.5 kcal/mol, ΔE 9.2 ± 0.5 kcal/mol
2. NN=C=NNCS; Ea = 76.1 ± 0.6 kcal/mol, ΔE 24.8 ± 0.5 kcal/mol

---

Reactions of C=C(/C=C/C)C(O)O
1. C=C(C=O)/C=C/C.O; Ea = 45.9 ± 0.3 kcal/mol, ΔE 7.1 ± 0.3 kcal/mol  (loss of water)
2. C=C/C=C/C.O=CO; Ea = 80.2 ± 0.4 kcal/mol, ΔE 0.7 ± 0.3 kcal/mol  (loss of formic acid)

---

Reactions of CN1CSP1S.NC1(N)CCO1
1. CN1CSP1S.N=C(N)CCO; Ea = 48.5 ± 0.9 kcal/mol, ΔE -16.1 ± 0.8 kcal/mol

---

Reactions of CB(C)C(O)(O)C(=S)Cl
1. CB(C)SC(Cl)=C(O)O; Ea = 11.8 ± 0.6 kcal/mol, ΔE -22.2 ± 0.6 kcal/mol  ([1,3] shift of a group)
2. C[B-](C)([OH2+])C(=O)C(=S)Cl; Ea = 45.0 ± 0.6 kcal/mol, ΔE -8.1 ± 0.7 kcal/mol
3. CB(C)C(=O)C(=S)Cl.O; Ea = 45.4 ± 0.7 kcal/mol, ΔE 10.7 ± 0.7 kcal/mol  (loss of water)
4. CB1SC(C)(Cl)C1(O)O; Ea = 49.6 ± 0.6 kcal/mol, ΔE -22.9 ± 0.6 kcal/mol

---

Reactions of OCOC(O)Cl
1. Cl.O=COCO; Ea = 19.8 ± 0.4 kcal/mol, ΔE -4.0 ± 0.4 kcal/mol  (loss of hydrogen chloride)
2. C=O.O.O=CCl; Ea = 40.6 ± 0.4 kcal/mol, ΔE 22.9 ± 0.4 kcal/mol
3. O=CCl.OCO; Ea = 47.7 ± 0.4 kcal/mol, ΔE 8.9 ± 0.4 kcal/mol
4. C=O.OC(O)Cl; Ea = 52.0 ± 0.4 kcal/mol, ΔE 16.5 ± 0.4 kcal/mol  (loss of formaldehyde)